Calculated barriers (gas phase, no zero-point energy; relative to separate molecules; machine-learned potential)

# COC1(F)CCOC1

| product | barrier (kcal/mol) |
|---|---|
| COC1=CCOC1.F | 53 ± 1 |
| COC1=COCC1.F | 54 ± 1 |
| CO.FC1=CCOC1 | 78 ± 1 |
| CF.O=C1CCOC1 | 80 ± 1 |
| C=CC(F)(CO)OC | 84 ± 1 |
| CO.FC1=COCC1 | 85 ± 1 |


# C=C(F)N(C)O.CN1CSC1=O

| product | barrier (kcal/mol) |
|---|---|
| C=C(F)N(C)OC(=O)SCNC | 36 ± 1 |


# CC/C=C/C(C#CF)=C(/C)Br

| product | barrier (kcal/mol) |
|---|---|
| C=C(Br)C(=C=CF)/C=C/CC | 43 ± 1 |
| C/C=C\C1C(=C/F)/C1=C(\C)Br | 56 ± 1 |


# CC(Br)/C=C/F

| product | barrier (kcal/mol) |
|---|---|
| C/C=C\C(F)Br | 44 ± 2 |
| Br.C=C/C=C/F | 49 ± 1 |
| Br.CC=C=CF | 56 ± 2 |
| C#CC(C)Br.F | 78 ± 1 |